Computed reactions and barriers (gas phase, electronic energies; relative to separate molecules; ±0.8 kcal/mol)

reactant: Fc1ccc([C:1]#[N:2])cc1.[N+](#[CH:3])[O-:4]
product: Fc1ccc(-[c:1]2[n:2][cH:3]n[o:4]2)cc1
bonds: formed C1–O4, N2–C3
barrier: 14.3 kcal/mol
reaction energy: -55.5 kcal/mol